Lowest calculated barriers found (gas phase, no zero-point energy; reactants and products apart)

Reactions of C#CCSCO.CCCC(=O)F

| product | reaction energy (eV) | barrier (eV) | kind |
|---|---|---|---|
| CCCC(O)(F)C=C=CSCO | -0.35 ± 0.04 | 1.79 ± 0.04 | addition |
| C=O.C[C@H](CC(=O)F)C[C@@H]1CS1 | -0.93 ± 0.04 | 3.09 ± 0.09 |  |

* * *

Reactions of C/C=C(\C)[C@H]1C(=O)S[Si@H]1C

| product | reaction energy (eV) | barrier (eV) | kind |
|---|---|---|---|
| C/C=C(C)/C=[SiH]\C.O=C=S | +1.84 ± 0.03 | 2.33 ± 0.03 | retro-[2+2] cycloaddition |
| C=[SiH]SC(=O)/C=C(\C)CC | +1.82 ± 0.03 | 2.44 ± 0.03 |  |
| C/C=C(\C)[C@H]1S[Si@H]1C.[C-]#[O+] | +0.94 ± 0.03 | 2.77 ± 0.03 | loss of carbon monoxide |
| C=[SiH]S/C(O)=C/C(C)=C/C | +2.36 ± 0.03 | 3.04 ± 0.03 |  |
| C=[SiH]C(C(=O)S)/C(C)=C/C | +2.38 ± 0.03 | 3.37 ± 0.03 |  |